[3+2] cycloaddition, calculated barrier and reaction energy (gas phase, no zero-point energy; relative to separate molecules)

barrier, reaction energy in kcal/mol
C=[O+][O-].FCOc1ccccc1>>FCOC1=C[C@H]2COO[C@H]2C=C1  8.7 ± 0.8  -31.9 ± 0.8
C#[N+][O-].CC(=O)CF>>CC1(CF)OC=NO1  15.2 ± 0.6  -35.2 ± 0.6
FCc1cccs1.O=[O+][O-]>>FCC1=C[C@H]2OOO[C@H]2S1  8.3 ± 0.8  -38.1 ± 0.8
Nc1ccc(CF)cc1.O=[O+][O-]>>NC1=CC=C(CF)[C@H]2OOO[C@@H]12  11.7 ± 0.8  -26.3 ± 0.9
C#[N+][O-].C=CCCF>>FCCC1C=NOC1  14.2 ± 0.6  -44.5 ± 0.6
C=[O+][O-].FCOc1ccccc1>>FCO[C@]12C=CC=C[C@H]1COO2  12.6 ± 0.9  -37.9 ± 0.8
C=[N+]=[N-].CC#CCF>>CC1=C(CF)CN=N1  14.5 ± 0.6  -55.3 ± 0.6
C=[N+]=[N-].COCC(=O)OC(C)=O>>COCC1(OC(C)=O)N=NCO1  19.9 ± 0.9  -19.1 ± 0.8
C#[N+][O-].CC(=O)OC(C)=O>>CC(=O)OC1(C)OC=NO1  16.9 ± 0.7  -32.4 ± 0.7
C=[N+](C)[O-].CC(=O)OC(=O)CN(C)C>>CN(C)CC(=O)OC1(C)OCN(C)O1  10.3 ± 1.0  -12.6 ± 1.0
C#[N+][O-].CC(=O)OC(=O)CC#N>>CC(=O)OC(=O)Cc1ncno1  15.5 ± 0.8  -53.1 ± 0.8
C#CCCC(=O)OC(C)=O.C=[O+][O-]>>CC(=O)OC(=O)CCC1=COOC1  3.7 ± 0.5  -77.8 ± 0.5
CC(=O)OCF.O=[O+][O-]>>CC1(OCF)OOOO1  28.2 ± 0.7  +17.6 ± 0.7
C=[N+]=[N-].FCc1ccc(Cl)cc1>>FCC1=CC=C(Cl)[C@H]2N=NC[C@@H]12  22.1 ± 0.8  -5.7 ± 0.8
C=[O+][O-].CC(=O)OC(=O)Cc1ccc(Cl)cc1>>CC1(OC(=O)Cc2ccc(Cl)cc2)OCOO1  -3.9 ± 1.2  -49.7 ± 1.2